[R]C1CO1 with fluoride: computed barriers for 5 substituents R (electronic energies, gas phase; relative to the pair in contact; lowest routes found; ±0.03 eV)

R = 4-chlorophenyl: Clc1ccc(C2CO2)cc1.[F-] → [O-]C(CF)c1ccc(Cl)cc1

R,barrier relative to R = H / eV,reaction energy / eV
H,0.00,-0.46
cyclobutyl,0.16,-0.36
4-cyanophenyl,0.20,-0.39
4-chlorophenyl,0.20,-0.35
4-fluorophenyl,0.23,-0.32
(R = H: 0.33 eV)